Calculated reaction path (gas phase, no zero-point energy; machine-learned potential, ±0.6 kcal/mol)

C/N=C(/C)C(Cl)(C#N)OC → C#N.C=N/C(C)=C(\Cl)OC (loss of hydrogen cyanide)

Reactant (Å):
C 0.431 2.008 -1.691
N 0.317 1.991 -0.244
C 0.011 0.960 0.425
C -0.120 1.057 1.916
C -0.264 -0.439 -0.164
Cl -1.873 -0.388 -1.027
C 0.753 -0.828 -1.162
N 1.592 -1.181 -1.876
O -0.304 -1.343 0.866
C -0.423 -2.717 0.489
H 1.486 1.946 -1.956
H -0.108 1.219 -2.211
H 0.059 2.970 -2.038
H 0.041 2.093 2.195
H 0.603 0.417 2.417
H -1.111 0.735 2.235
H -0.542 -3.264 1.415
H 0.475 -3.048 -0.032
H -1.295 -2.862 -0.146

Transition state (Å), 57.9 kcal/mol above it:
C 0.362 2.178 -1.559
N 0.468 2.051 -0.259
C 0.017 1.010 0.448
C 0.282 1.030 1.917
C -0.370 -0.251 -0.149
Cl -1.720 -0.157 -1.333
C 0.971 -0.622 -1.199
N 1.537 -1.677 -1.187
O -0.567 -1.211 0.780
C -0.936 -2.519 0.338
H 0.961 2.955 -2.019
H 1.091 0.315 -1.802
H -0.374 1.670 -2.170
H 0.501 2.052 2.213
H 1.140 0.400 2.160
H -0.567 0.639 2.474
H -0.818 -3.155 1.209
H -0.279 -2.858 -0.459
H -1.973 -2.523 0.011

Product (Å), at 15.7 kcal/mol:
C -0.224 2.554 -1.251
N 0.488 1.593 -0.824
C -0.046 0.754 0.183
C 0.677 0.814 1.489
C -1.032 -0.119 -0.059
Cl -1.788 -0.255 -1.624
C 2.113 -1.021 -1.422
N 2.370 -2.137 -1.283
O -1.506 -0.958 0.880
C -1.228 -2.340 0.615
H 0.175 3.193 -2.031
H 1.848 0.016 -1.520
H -1.223 2.762 -0.869
H 0.581 1.809 1.926
H 1.740 0.625 1.333
H 0.279 0.082 2.185
H -1.574 -2.886 1.485
H -0.158 -2.488 0.472
H -1.767 -2.672 -0.271

Bond lengths, start to saddle to product (Å; atoms in order): C1-H12 1.09, 2.02, 3.29; C5-C7 1.48, 1.74, 3.54; C7-H12 2.46, 1.12, 1.07


CN1CC=C1CCl → C=C/C(CCl)=N/C (ring opening)

Reactant (Å):
C 1.399 0.286 -1.014
N 0.309 -0.549 -0.535
C -0.979 -0.463 -1.298
C -1.639 -0.100 0.011
C -0.433 -0.123 0.608
C 0.081 0.067 1.977
Cl 1.000 1.607 2.138
H 1.744 -0.105 -1.970
H 1.100 1.334 -1.141
H 2.226 0.248 -0.309
H -1.260 -1.412 -1.753
H -0.961 0.330 -2.047
H -2.658 -0.016 0.349
H -0.735 0.119 2.689
H 0.770 -0.726 2.253

Transition state (Å), 29.6 kcal/mol above it:
C 1.660 -0.103 -0.773
N 0.322 -0.655 -0.580
C -1.472 -0.166 -1.410
C -1.708 -0.122 -0.008
C -0.415 -0.179 0.463
C 0.138 0.227 1.780
Cl 0.642 1.953 1.778
H 2.183 -0.686 -1.526
H 1.636 0.946 -1.077
H 2.222 -0.153 0.162
H -2.087 -0.742 -2.097
H -0.909 0.632 -1.871
H -2.646 -0.237 0.511
H -0.620 0.128 2.550
H 1.018 -0.347 2.057

Product (Å), at -14.3 kcal/mol:
C 2.084 0.072 -0.515
N 0.673 -0.048 -0.810
C -2.083 -0.419 -1.450
C -1.639 -0.057 -0.245
C -0.205 0.016 0.111
C 0.081 0.173 1.587
Cl 0.289 1.902 1.999
H 2.595 -0.809 -0.903
H 2.466 0.931 -1.066
H 2.340 0.202 0.537
H -3.141 -0.457 -1.664
H -1.385 -0.678 -2.234
H -2.342 0.197 0.539
H -0.751 -0.189 2.180
H 0.987 -0.340 1.892

Changing bonds at start, saddle and product (Å; atoms numbered as listed): N2-C3 1.50, 2.04, 2.85